Calculated reaction path (gas phase, no zero-point energy; from a machine-learned potential, ±2 kJ/mol)

C=CC(C)(N)SCO → C=CC(C)(N)S.C=O (loss of formaldehyde)

Start (Å)
C -1.7 1.2 -0.5
C -0.5 0.8 -0.9
C 0.6 0.2 -0.1
C 2.0 0.8 -0.5
N 0.3 0.4 1.3
S 0.7 -1.6 -0.4
C -0.9 -2.1 0.1
O -1.2 -2.0 1.5
H -1.9 1.2 0.5
H -2.4 1.6 -1.2
H -0.3 0.8 -2.0
H 2.8 0.3 0.1
H 2.0 1.9 -0.3
H 2.1 0.7 -1.6
H 0.3 1.4 1.5
H 1.1 0.0 1.9
H -1.0 -3.2 -0.1
H -1.6 -1.6 -0.5
H -1.0 -1.1 1.7

Saddle point (Å), 258 kJ/mol above the start
C -1.7 1.2 -0.2
C -0.5 0.8 -0.7
C 0.7 0.3 0.1
C 2.0 0.8 -0.5
N 0.5 0.7 1.5
S 0.8 -1.5 0.1
C -1.3 -2.2 -0.3
O -1.7 -2.0 0.9
H -1.8 1.2 0.9
H -2.4 1.6 -0.8
H -0.4 0.8 -1.8
H 2.8 0.5 0.1
H 2.0 1.9 -0.4
H 2.1 0.5 -1.5
H 0.5 1.7 1.6
H 1.2 0.3 2.1
H -1.0 -3.2 -0.6
H -1.7 -1.5 -1.1
H -0.4 -1.8 1.1

Product (Å), 86 kJ/mol from the start
C -1.5 1.3 0.2
C -0.4 0.8 -0.4
C 0.8 0.4 0.3
C 2.0 0.8 -0.5
N 0.9 0.9 1.7
S 0.9 -1.4 0.4
C -2.1 -2.5 -0.9
O -2.7 -2.7 0.1
H -1.5 1.5 1.3
H -2.4 1.6 -0.3
H -0.4 0.6 -1.4
H 3.0 0.5 -0.1
H 2.1 1.9 -0.6
H 2.0 0.4 -1.5
H 0.9 1.9 1.7
H 1.7 0.5 2.1
H -1.5 -3.3 -1.3
H -2.1 -1.5 -1.4
H -0.2 -1.6 1.2

Changing bonds at start, saddle and product (Å; atoms numbered as listed): S6–C7 1.81, 2.23, 3.43; O8–H19 0.97, 1.33, 2.99; S6–H19 2.75, 1.58, 1.34


O=C(F)C[N+](=O)[O-] → O=C(F)/C=[N+](/[O-])O ([1,3] hydrogen shift)

Start (Å)
C 0.1 -0.1 0.6
C -1.2 0.0 -0.1
O -2.2 0.1 0.4
F -1.1 0.1 -1.4
N 1.3 0.3 -0.3
O 2.0 -0.6 -0.8
O 1.4 1.5 -0.4
H 0.3 -1.2 0.8
H 0.2 0.5 1.5

Saddle point (Å), 238 kJ/mol above the start
C -0.2 0.1 -0.6
C 0.6 1.2 -0.0
O 0.7 2.3 -0.5
F 1.1 1.0 1.2
N -0.5 -0.9 0.4
O -1.4 -1.1 1.1
O 0.5 -1.7 0.4
H 0.8 -1.0 -0.5
H -1.0 0.4 -1.2

Product (Å), 46 kJ/mol from the start
C -0.5 0.3 -0.3
C 0.7 1.1 -0.4
O 0.8 2.2 -1.0
F 1.8 0.5 0.1
N -0.6 -0.8 0.3
O -1.7 -1.5 0.4
O 0.4 -1.5 0.9
H 1.2 -0.9 0.8
H -1.4 0.7 -0.7

Changing bonds at start, saddle and product (Å; atoms numbered as listed): C1–H8 1.09, 1.52, 2.36; O6–H8 2.40, 2.81, 2.96